Partners for CC(=O)CCN=C=N: lowest calculated barriers found (gas phase, no zero-point energy; relative to separate molecules; machine-learned potential)

ozone: CC(=O)CCN1OOOC1=N, barrier 91 ± 6 kJ/mol, ΔE -97 ± 6 kJ/mol
hydrogen fluoride: CC(=O)CC/N=C(/N)F, barrier 98 ± 3 kJ/mol, ΔE -69 ± 3 kJ/mol
pyrrole: CC(=O)CCN(C#N)C1CC=CN1, barrier 129 ± 4 kJ/mol, ΔE -3 ± 4 kJ/mol
methyl vinyl ether: COCCC(=N)/N=C/CC(C)=O, barrier 143 ± 4 kJ/mol, ΔE -83 ± 4 kJ/mol
ethanol: CCOC(C)(O)CCN=C=N, barrier 149 ± 3 kJ/mol, ΔE -40 ± 3 kJ/mol
phosphine: CC(=O)CCN(P)[C]N, barrier 172 ± 3 kJ/mol, ΔE 10 ± 3 kJ/mol